Calculated reaction energies (electronic energies, gas phase; products apart; closed-shell steps only)

CC(C)=C1NC[S:1][CH2:2][NH:3]1 → CC(C)=C(NC[SH:1])[N:3]=[CH2:2] (rearrangement): broken S1–C2, N3–H4; formed S1–H4; energy change +13.0 ± 0.7 kcal/mol

C[C:1](C)=C1NCSC[NH:2]1 → C[CH:1](C)C1=[N:2]CSCN1 ([1,3] hydrogen shift): broken N2–H3; formed C1–H3; energy change -14.8 ± 0.6 kcal/mol

CC(=C1NCSC[NH:2]1)[CH3:1] → CC(C1=[N:2]CSCN1)=[CH2:1].[H:3][H:4] (loss of hydrogen): broken C1–H3, N2–H4; formed H3–H4; energy change +20.6 ± 0.6 kcal/mol

C[C:1](C)=C1NCS[CH2:2]N1 → C[CH:1](C)[C-]1NCS[CH:2]=[NH+]1 ([1,4] hydrogen shift): broken C2–H3; formed C1–H3; energy change +23.0 ± 0.7 kcal/mol

O=[N:1][CH:2](C#[C:3]Br)CCl → O=[N:1][C:3](Br)=C=[CH:2]CCl ([1,3] shift of a group): broken N1–C2; formed N1–C3; energy change -9.1 ± 0.6 kcal/mol

ClC[CH:2](N=[O:1])[C:3]#[C:4]Br → ClC[c:2]1n[o:1][c:4](Br)[cH:3]1 (rearrangement): broken C2–H5; formed O1–C4, C3–H5; energy change -66.0 ± 0.6 kcal/mol

O=[N:1][CH:2](C#CBr)[CH2:3][Cl:4] → O=[N:1][CH2:3][CH:2](C#CBr)[Cl:4] (rearrangement): broken N1–C2, C3–Cl4; formed N1–C3, C2–Cl4; energy change +1.2 ± 0.6 kcal/mol

ClC[CH:2](C#CBr)N=[O:1] → ClC/[C:2](C#CBr)=N\[OH:1] ([1,3] hydrogen shift): broken C2–H3; formed O1–H3; energy change -17.3 ± 0.6 kcal/mol

CO[C@@](C)([C@@H](F)[SiH2]C)[O:3][NH:2][CH3:1] → CO[C@@](C)([C@@H](F)[SiH2]C)[OH:3].[CH2:1]=[NH:2] (fragmentation): broken C1–H4, N2–O3; formed O3–H4; energy change -19.7 ± 0.8 kcal/mol

CN[O:1][C@@:2](C)(OC)[C@@H:3](F)[SiH2]C → CN[OH:1].CO/[C:2](C)=[C:3](/F)[SiH2]C (fragmentation): broken O1–C2, C3–H4; formed O1–H4; energy change +18.7 ± 0.8 kcal/mol

CN[O:1][C@@:2](OC)([C@@H](F)[SiH2]C)[CH3:3] → CN[OH:1].CO[C:2](C(F)[SiH2]C)=[CH2:3] (fragmentation): broken O1–C2, C3–H4; formed O1–H4; energy change +19.7 ± 0.8 kcal/mol

SN1CCN[NH:1][S:2]1 → SN(CC[NH+]=[NH:1])[S-:2] (ring opening): broken N1–S2; energy change +30.9 ± 2.1 kcal/mol

C1C[N:2]([SH:1])S[NH:3]N1 → C1C[N:2]=S=[N:3]N1.[SH2:1] (loss of hydrogen sulfide): broken S1–N2, N3–H4; formed S1–H4; energy change +5.6 ± 0.5 kcal/mol

SN1CC[NH:1][NH:2][S:3]1 → SN1CC[NH:1][S:3]1=[NH:2] ([1,2] shift of a group): broken N1–N2; formed N1–S3; energy change -4.5 ± 0.5 kcal/mol

C1CN([SH:1])[S:2]NN1 → C1CN([S-:1])[SH+:2]NN1 ([1,3] hydrogen shift): broken S1–H3; formed S2–H3; energy change +48.8 ± 0.5 kcal/mol

SN1SN[NH:3][CH2:2][CH2:1]1 → SN(SN[N:3]=[CH2:2])[CH3:1] (rearrangement): broken C1–C2, N3–H4; formed C1–H4; energy change +6.6 ± 0.6 kcal/mol